Isomers by computed energy, kJ/mol (gas phase, electronic energies; best shapes found; machine-learned potential, ±2 kJ/mol)

isomer,energy
NC(=O)SC=C=O,0
N=C(O)SC=C=O,64
[NH2+]=c1occ([O-])s1,84